Calculated reaction path (electronic energies, gas phase; ±4 kJ/mol)

CC(=O)N[C@H]1CC[C@@H](C(=O)O)C1 → CC(=O)NC1CCCC1.O=C=O (loss of carbon dioxide)

Reactant (Å):
C 1.592 0.481 0.721
C 1.472 -0.964 0.225
C -0.029 -1.242 0.283
C -0.423 -0.629 1.624
C 0.431 0.647 1.755
N -0.740 -0.567 -0.787
C -0.735 -1.061 -2.049
C -1.546 -0.285 -3.057
O -0.123 -2.074 -2.348
C -0.349 1.898 1.424
O -1.335 1.926 0.735
O 0.158 3.053 1.900
H 1.444 1.168 -0.112
H 2.564 0.700 1.158
H 1.985 -1.646 0.907
H 1.876 -1.111 -0.773
H -0.245 -2.307 0.222
H -0.154 -1.324 2.417
H -1.489 -0.423 1.698
H 0.830 0.741 2.767
H -1.248 0.275 -0.569
H -1.952 0.640 -2.654
H -0.915 -0.063 -3.914
H -2.362 -0.916 -3.402
H 0.936 2.870 2.433

Transition state (Å), 304 kJ/mol above it:
C 1.616 0.611 0.529
C 1.490 -0.874 0.182
C -0.004 -1.150 0.375
C -0.335 -0.413 1.680
C 0.652 0.773 1.715
N -0.790 -0.605 -0.715
C -0.846 -1.243 -1.913
C -1.607 -0.524 -2.999
O -0.313 -2.326 -2.097
C -0.365 2.285 1.376
O -0.992 2.201 0.372
O -0.149 3.071 2.330
H 1.271 1.211 -0.313
H 2.630 0.917 0.772
H 2.062 -1.481 0.888
H 1.816 -1.119 -0.825
H -0.213 -2.215 0.434
H -0.155 -1.076 2.523
H -1.378 -0.105 1.714
H 1.244 0.711 2.655
H -1.142 0.336 -0.634
H -2.140 0.351 -2.636
H -0.900 -0.216 -3.769
H -2.308 -1.220 -3.451
H 0.502 1.887 2.413

Product (Å), at -30 kJ/mol:
C 1.791 0.452 0.668
C 1.597 -0.983 0.191
C 0.100 -1.217 0.411
C -0.195 -0.503 1.741
C 0.956 0.511 1.955
N -0.689 -0.622 -0.656
C -0.806 -1.219 -1.869
C -1.619 -0.464 -2.892
O -0.285 -2.294 -2.119
C -1.187 3.174 0.922
O -1.447 2.432 0.066
O -0.928 3.911 1.775
H 1.387 1.137 -0.081
H 2.835 0.719 0.829
H 2.159 -1.670 0.828
H 1.884 -1.163 -0.842
H -0.142 -2.278 0.438
H -0.221 -1.230 2.551
H -1.176 -0.028 1.715
H 1.567 0.205 2.803
H -1.108 0.279 -0.517
H -2.127 0.404 -2.476
H -0.953 -0.139 -3.689
H -2.350 -1.142 -3.325
H 0.597 1.515 2.177

Changing bonds at start, saddle and product (Å; atoms numbered as listed): C5-C10 1.51, 1.85, 3.57; O12-H25 0.96, 1.35, 2.87; C5-H25 2.38, 1.32, 1.09